Lowest calculated barriers found (gas phase, electronic energies; products apart; closed-shell steps only; from a machine-learned potential)

{"reactant": "N/C=C1\\CCN1P", "reactions_kcal_mol": [{"product": "NCC1=[N+]([PH-])CC1", "barrier": 37, "reaction_energy": 11, "error": 1, "type": "[1,4] hydrogen shift"}, {"product": "N=CC1=CCN1P.[H][H]", "barrier": 71, "reaction_energy": 37, "error": 1, "type": "loss of hydrogen"}]}

---

{"reactant": "C=C(C)CC(O)OCN", "reactions_kcal_mol": [{"product": "C=C(C)C.NCOC=O", "barrier": 45, "reaction_energy": -1, "error": 1}]}

---

{"reactant": "COC1[SiH2]CNCC1=C=O", "reactions_kcal_mol": [{"product": "CO[C@@H]1[Si@@H]2CNC[C@]12C=O", "barrier": 48, "reaction_energy": 11, "error": 1}, {"product": "C=O.O=CC1=C[SiH2]CNC1", "barrier": 48, "reaction_energy": 2, "error": 1, "type": "loss of formaldehyde"}, {"product": "COC1C#COCNC[SiH2]1", "barrier": 57, "reaction_energy": 40, "error": 1, "type": "[1,3] shift of a group"}, {"product": "COC1[SiH2]C=[NH+]C/C1=C\\[O-]", "barrier": 62, "reaction_energy": 28, "error": 1, "type": "[1,5] hydrogen shift"}, {"product": "C=C(C=O)C(OC)[SiH2]C=N", "barrier": 67, "reaction_energy": 9, "error": 1}, {"product": "COC1=CCNC[SiH2]1.[C-]#[O+]", "barrier": 78, "reaction_energy": -4, "error": 1, "type": "loss of carbon monoxide"}]}

---

{"reactant": "CC(C)NC(=O)NCC#N", "reactions_kcal_mol": [{"product": "CC(C)[NH2+]/C([O-])=N/CC#N", "barrier": 47, "reaction_energy": 26, "error": 1, "type": "[1,3] hydrogen shift"}, {"product": "CC(C)N/C(O)=N\\CC#N", "barrier": 47, "reaction_energy": 16, "error": 1, "type": "[1,3] hydrogen shift"}, {"product": "CC(C)/N=C(/O)NCC#N", "barrier": 48, "reaction_energy": 18, "error": 1, "type": "[1,3] hydrogen shift"}, {"product": "CC(C)N=C=O.N#CCN", "barrier": 51, "reaction_energy": 23, "error": 1}, {"product": "C=CC.N#CCNC(=N)O", "barrier": 64, "reaction_energy": 38, "error": 1, "type": "loss of propene"}, {"product": "C=CC.N#CCNC(N)=O", "barrier": 81, "reaction_energy": 22, "error": 1, "type": "loss of propene"}]}

---

{"reactant": "CCNC(=O)NS(C)(=O)=O", "reactions_kcal_mol": [{"product": "CCNC(=O)N=S(C)(=O)O", "barrier": 42, "reaction_energy": 20, "error": 1, "type": "[1,3] hydrogen shift"}, {"product": "CC[NH2+]C(=O)N=S(C)(=O)[O-]", "barrier": 46, "reaction_energy": 17, "error": 1, "type": "[1,3] hydrogen shift"}, {"product": "CC/N=C(/O)NS(C)(=O)=O", "barrier": 49, "reaction_energy": 17, "error": 1, "type": "[1,3] hydrogen shift"}, {"product": "CCN=C=O.CS(N)(=O)=O", "barrier": 53, "reaction_energy": 17, "error": 1}, {"product": "C=C.CS(=O)(=O)NC(=N)O", "barrier": 65, "reaction_energy": 35, "error": 1, "type": "loss of ethylene"}, {"product": "C=S(=O)(O)NC(=O)NCC", "barrier": 68, "reaction_energy": 45, "error": 1, "type": "[1,3] hydrogen shift"}, {"product": "C=C.CS(=O)(=O)NC(N)=O", "barrier": 84, "reaction_energy": 18, "error": 1, "type": "loss of ethylene"}]}

---

{"reactant": "CC(C)(C)NC(=O)Nc1cccs1", "reactions_kcal_mol": [{"product": "CC(C)(C)N=C=O.Nc1cccs1", "barrier": 50, "reaction_energy": 21, "error": 1}, {"product": "C.CC(C)=NC(=O)Nc1cccs1", "barrier": 93, "reaction_energy": 17, "error": 1, "type": "loss of methane"}]}

---

{"reactant": "CCN(CC)C/C=C(\\C)NC", "reactions_kcal_mol": [{"product": "CCN1CCC([C-](C)[NH2+]C)C1", "barrier": 88, "reaction_energy": 45, "error": 1}]}

---

{"reactant": "BN(CCC)C(C)=C=C", "reactions_kcal_mol": [{"product": "BN=CCC.CC#CC", "barrier": 60, "reaction_energy": 20, "error": 1}, {"product": "B/N=C(/C)C(=C)CCC", "barrier": 85, "reaction_energy": -19, "error": 2, "type": "[1,3] shift of a group"}, {"product": "BNC(C)=C=C.C=CC", "barrier": 91, "reaction_energy": 18, "error": 1, "type": "loss of propene"}, {"product": "C=C1[BH2-][NH+](CCC)C1=C", "barrier": 92, "reaction_energy": 12, "error": 1}]}